Computed barriers for different R in [R]C(C)CN (gas phase, electronic energies; closed-shell steps only; lowest routes found; from a machine-learned potential)

R = formyl: CC(C=O)CN → C=N.CCC=O

barrier, kcal/mol
CC(CN)N(C)C → C=N.CCN(C)C: 100.0 ± 0.5
CC(=O)C(C)CN → C=N.CCC(C)=O: 100.2 ± 0.5
CC(CN)[Si](C)(C)C → C=N.CC[Si](C)(C)C: 100.9 ± 0.6
CC(CN)c1ccncc1 → C=N.CCc1ccncc1: 101.2 ± 0.7
CC(CN)c1ccc(C#N)cc1 → C=N.CCc1ccc(C#N)cc1: 101.3 ± 0.8
CC(CN)c1ccccc1 → C=N.CCc1ccccc1: 101.4 ± 0.7
CC(CN)c1ccc(Cl)cc1 → C=N.CCc1ccc(Cl)cc1: 101.8 ± 0.8
CC(CN)c1ccc(F)cc1 → C=N.CCc1ccc(F)cc1: 101.8 ± 0.8
CC(CN)c1ccc(N)cc1 → C=N.CCc1ccc(N)cc1: 102.0 ± 0.8
C=CC(C)CN → C=CCC.C=N: 102.0 ± 0.5
CC([SiH3])CN → C=N.CC[SiH3]: 102.2 ± 0.4
CC(C=O)CN → C=N.CCC=O: 102.5 ± 0.5
CC(CN)C(C)(C)C → C=N.CCC(C)(C)C: 102.6 ± 0.6
CC#CC(C)CN → C=N.CC#CCC: 102.7 ± 0.5
C=C(C)C(C)CN → C=C(C)CC.C=N: 102.8 ± 0.5
CSC(C)CN → C=N.CCSC: 102.9 ± 0.4
COC(=O)C(C)CN → C=N.CCC(=O)OC: 103.2 ± 0.6
C#CC(C)CN → C#CCC.C=N: 103.3 ± 0.5
CC(CN)c1cccs1 → C=N.CCc1cccs1: 103.5 ± 0.7
CCC(C)CN → C=N.CCCC: 103.7 ± 0.4
C=CCC(C)CN → C=CCCC.C=N: 104.2 ± 0.5
CC(CN)C(N)=O → C=N.CCC(N)=O: 104.8 ± 0.5
CC(CN)CO → C=N.CCCO: 104.9 ± 0.5
C[C@@H](CN)[C@H]1CO1 → C=N.CCC1CO1: 104.9 ± 0.5
CC(C)C(C)CN → C=N.CCC(C)C: 105.1 ± 0.5
COCC(C)CN → C=N.CCCOC: 105.8 ± 0.5
CC(CN)C(F)F → C=N.CCC(F)F: 106.2 ± 0.5
CC(CN)CF → C=N.CCCF: 106.6 ± 0.4
CC(CN)C(F)(F)F → C=N.CCC(F)(F)F: 106.8 ± 0.6
CC(Br)CN → C=N.CCBr: 106.8 ± 0.4
CC(CN)CC(=O)O → C=N.CCCC(=O)O: 107.0 ± 0.6
CC(Cl)CN → C=N.CCCl: 107.1 ± 0.4
CC(CN)CCO → C=N.CCCCO: 107.2 ± 0.5
CC(CN)CC#N → C=N.CCCC#N: 107.8 ± 0.5
CC(S)CN → C=N.CCS: 108.0 ± 0.4
CC(=O)CC(C)CN → C=N.CCCC(C)=O: 108.1 ± 0.6
CC(CN)OC(F)(F)F → C=N.CCOC(F)(F)F: 110.7 ± 0.6
CC(=O)OC(C)CN → C=N.CCOC(C)=O: 110.9 ± 0.6
CC(O)CN → C=N.CCO: 112.2 ± 0.3